Calculated reactions, lowest barriers found (gas phase, no zero-point energy; relative to separate molecules; ±4 kJ/mol)

C=C(N)NCCl.CON=C=CO

| product | barrier (kJ/mol) | reaction energy (kJ/mol) |
|---|---|---|
| CO[N-]/C(=C/O)C/C(N)=[NH+]\CCl | 43 | -30 |
| CON(/C=C/O)C/C(N)=N\CCl | 128 | -143 |